Easiest reactions found, calculated (gas phase, no zero-point energy; reactants and products apart; ±0.5 kcal/mol)

**CS(=O)NC(N)=O**

| product | reaction energy (kcal/mol) | barrier (kcal/mol) |
|---|---|---|
| C[S+](O)/N=C(/N)[O-] | 12 | 34 |
| C=S=O.N=C(N)O | 26 | 40 |
| CS(=O)N=C=O.N | 19 | 47 |
| CS(=O)NC(=N)O | 13 | 48 |
| CS(N)=O.N=C=O | 16 | 53 |
| [CH2-][S+](O)NC(N)=O | 30 | 56 |

**N[C@@]12OC=C(O)[C@@H]1S2**

| product | reaction energy (kcal/mol) | barrier (kcal/mol) |
|---|---|---|
| NC(=S)/C=C(/O)C=O | -20 | 17 |

**N=C=C1C=NC1.O=CN1CCC1**

| product | reaction energy (kcal/mol) | barrier (kcal/mol) |
|---|---|---|
| N#CC1(OCN2CCC2)C=NC1 | -14 | 46 |
| N=C1OC(N2CCC2)N2C=C1C2 | 41 | 47 |